Computed reactions, easiest found (gas phase, no zero-point energy; reactants and products apart)

{"reactant": "CSC(C)(F)S.O=C1C=COC1", "reactions_kcal_mol": [{"product": "CS[C@](C)(F)S[C@H]1CC(=O)CO1", "barrier": 39, "reaction_energy": -15, "error": 1, "type": "addition"}, {"product": "CS[C@](C)(F)S[C@@H]1COCC1=O", "barrier": 55, "reaction_energy": -11, "error": 1, "type": "addition"}, {"product": "CS[C@](C)(F)S[C@H]1COCC1=O", "barrier": 70, "reaction_energy": -10, "error": 1, "type": "addition"}]}


{"reactant": "CC1=C2[C@H]1[C@@H]2O.ClC(Cl)=C1NN1", "reactions_kcal_mol": [{"product": "CC1=C[C@H](O)[C@H]1C(Cl)(Cl)C1=NN1", "barrier": -5, "reaction_energy": -79, "error": 1}, {"product": "CC1=C2[C@H]1[C@@H]2OC1(C(Cl)Cl)NN1", "barrier": 41, "reaction_energy": -38, "error": 1, "type": "addition"}]}


{"reactant": "C=C(OC(Cl)=C=O)N(C)OC", "reactions_kcal_mol": [{"product": "C/N=C1\\CC(Cl)(C(=O)OC)O1", "barrier": 26, "reaction_energy": -82, "error": 2}, {"product": "C=O.Cc1oc(Cl)c([O-])[n+]1C", "barrier": 31, "reaction_energy": -57, "error": 1, "type": "loss of formaldehyde"}, {"product": "C#CN(C)OC.O=CC(=O)Cl", "barrier": 47, "reaction_energy": 11, "error": 1}, {"product": "C=C1OC(Cl)(C=O)CN1OC", "barrier": 52, "reaction_energy": -35, "error": 1}, {"product": "C=NC(=C)OC(Cl)=C=O.CO", "barrier": 53, "reaction_energy": -15, "error": 2, "type": "loss of methanol"}]}


{"reactant": "C=C(O)OCF.N=C1C[C@H]2N[C@@H]12", "reactions_kcal_mol": [{"product": "N[C@]1(CC(=O)OCF)C[C@H]2N[C@H]21", "barrier": 15, "reaction_energy": -43, "error": 1, "type": "addition"}]}